Loss of acetylene: 4 computed examples (gas phase, no zero-point energy; products apart; closed-shell steps only; from a machine-learned potential, ±0.7 kcal/mol)

barrier, reaction energy in kcal/mol
C=CP/C(C)=C\C | C#C.CCC(C)=P | 65.0 | 39.8
C=CC1(CC)C=CC(N)=N1 | C#C.CCC1=NC(N)C=C1 | 76.4 | 47.6
C#CC(/C=C(\N)S)=N\C | C#C.CN=C=CC(=N)S | 61.8 | 35.7
C=CC1(C)CCCC(Cl)=N1 | C#C.CC1=NC(Cl)CCC1 | 73.3 | 40.5